Isomers by computed energy, eV (gas phase, no zero-point energy; best shapes found; from a machine-learned potential, ±0.03 eV)

| isomer | energy |
|---|---|
| CC[C@@]1(Cl)C[C@@H](O)CO1 | 0.00 |
| CC/C(Cl)=C/C(O)CO | 0.58 |
| CC[C@@H](Cl)[C@H]1OC[C@H]1O | 0.97 |
| CC[C@@H](Cl)[C@H]1O[C@@H]1CO | 1.05 |
| CC[C@@H](Cl)[C@H]1O[C@H]1CO | 1.12 |

---

| isomer | energy |
|---|---|
| CC(C)OC(=O)CP(C)C | 0.00 |
| CPCCC(=O)OC(C)C | 0.30 |
| CC(C)O/C(O)=C/P(C)C | 0.93 |
| CC(C)OCC(=O)P(C)C | 1.09 |

---

| isomer | energy |
|---|---|
| CC(CC(C)(C)C)OC(=O)CF | 0.00 |
| CC(CC(C)(C)C)OCC(=O)F | 0.20 |
| CC(O)CC(C)(C)CC(=O)CF | 0.50 |

---

| isomer | energy |
|---|---|
| C/N=C(\C)C(=O)C(=O)O | 0.00 |
| C/N=C(/C)C(=O)C(=O)O | 0.11 |
| C=N/C(C)=C(/O)C(=O)O | 0.17 |
| Cc1c(O)c(=O)on1C | 0.99 |
| C/N=C(/C)C1(O)OC1=O | 1.33 |
| CN1OC(=O)[C@@H]2O[C@@]21C | 2.00 |

---

| isomer | energy |
|---|---|
| C/C=C(CC)\C(C)=N\C#N | 0.00 |
| C=C(N=C=N)/C(=C\C)CC | 0.44 |
| C=C(/C(=C\C)CC)N1C=N1 | 2.95 |

---

| isomer | energy |
|---|---|
| CC1C=CP(S)S1 | 0.00 |
| SP1C[C@@H]2C[C@@H]2S1 | 0.47 |
| C[C@@H]1C[C@@H]1SP=S | 0.62 |
| S=PC[C@@H]1C[C@@H]1S | 1.50 |

---

| isomer | energy |
|---|---|
| CC1=C=CCN/C=C/C1 | 0.00 |
| C=C[C@@H]1NC[C@@H]1C#CC | 0.01 |
| C=CC1NCC=C=C1C | 0.15 |

---

| isomer | energy |
|---|---|
| C=C(O[SiH3])O[SiH2]C | 0.00 |
| C[SiH2]O/C=C/O[SiH3] | 0.53 |
| C[SiH2]OC([SiH3])C=O | 1.12 |
| C[SiH2]O[C@@H]1O[C@H]1[SiH3] | 1.78 |
| C[SiH2]OC(O)C=[SiH2] | 1.84 |

---

| isomer | energy |
|---|---|
| CCC1(C)CC(=S)CCS1 | 0.00 |
| C=C1CCSC(C)(CC)S1 | 0.25 |
| C/C=C(\C)SCCC(C)=S | 0.86 |
| C=C(CC)SCCC(C)=S | 0.99 |
| C=C(CCS)S/C(C)=C/C | 1.03 |
| C=C(CC)SC(=C)CCS | 1.08 |
| C=C(CC=S)SC(C)CC | 1.08 |
| C#CCCSC(C)(S)CC | 1.75 |
| C=C1[CH-]CSC(C)(CC)[SH+]1 | 3.43 |

---

| isomer | energy |
|---|---|
| CC(C#N)C(=O)F | 0.00 |
| C/C=C(\F)N=C=O | 0.50 |
| CC=C=NC(=O)F | 1.14 |
| C=CC1=NC1(O)F | 2.23 |
| O/C(F)=N\C1=CC1 | 2.67 |